Lowest calculated barriers found (gas phase, electronic energies; products apart; ±0.6 kcal/mol)

Start: CC1=C=CCNC1C

| product | barrier (kcal/mol) | reaction energy (kcal/mol) | kind |
|---|---|---|---|
| C=CC#CC.CC=N | 33.5 | 6.0 | retro-[4+2] cycloaddition |
| CC#CCC/N=C/C | 47.1 | -13.5 |  |
| C=C=C(C)C(C)N=C | 51.0 | -8.2 |  |
| C#C[C@@H](C)[C@@H](C)N=C | 52.9 | -6.1 |  |
| C=CNCC=C=CC | 60.4 | -6.2 |  |
| C.CC1=C=CCN=C1 | 104.8 | 17.3 | loss of methane |